Calculated barriers (gas phase, no zero-point energy; relative to separate molecules; ±0.7 kcal/mol)

CNC(C)(S)Br.O=C(F)S

| product | barrier (kcal/mol) | kind |
|---|---|---|
| CNC(C)(S)Br.F.O=C=S | 5 | loss of hydrogen fluoride |
| CN([C@@](C)(S)Br)[C@](O)(F)S | 45 | addition |
| CN[C@@](C)(Br)S[C@@](O)(F)S | 48 | addition |